Loss of water, calculated reaction energy (electronic energies, gas phase; products apart; closed-shell steps only; machine-learned potential, ±2 kJ/mol)

(reaction energy; kJ/mol)
CC(C)NC(C)(O)O | C/C(O)=N/C(C)C.O | 28
NC1(O)CCN=N1 | NC1=CCN=N1.O | 49
ONCSCCl | N=CSCCl.O | -109
C=C(C#CCl)N(C)O | C=NC(=C)C#CCl.O | -97
C/C(N)=C(\N)CC(O)Cl | C/C(N)=C(N)/C=C/Cl.O | 64
OC(F)C=C1CC1 | F/C=C\C1=CC1.O | 135